[1,3] shift of a group, calculated (gas phase, electronic energies; closed-shell steps only)

barrier in kcal/mol
CO/C=C(\CCN)CSCO>>C=C(CCN)C(OC)SCO  52.8 ± 2.1
C=C1[C@@H](F)SC[C@H]1O>>OC1CSC=C1CF  57.6 ± 0.6
C/C=C1\BCCOO1>>CC1OCCBC1=O  22.4 ± 2.1
C=CC([O-])(C=C)c1ccc(Cl)cc1>>C=CC1(C=C)/[C-]=C/C=C(Cl)\C=C/O1  103.7 ± 0.9
COC1(Cl)C=C(F)C1>>COC1(F)C=C(Cl)C1  72.5 ± 0.7
NCN1C=CCC1>>NC/N=C/C1CC1  74.3 ± 2.1